Calculated reactions, lowest barriers found (gas phase, no zero-point energy; relative to separate molecules; products apart, ions in contact; closed-shell steps only; from a machine-learned potential)

From C=C(C)[C@@H](O)[C@H]1OCS1
  C=C(C)C(O)C=S.C=O   barrier 38.4 ± 0.6 kcal/mol; ΔE = 9.9 ± 0.6 kcal/mol
From [NH2+]=CF
  C#[NH+].F   barrier 69.5 ± 0.2 kcal/mol; ΔE = 19.0 ± 0.2 kcal/mol
From C=C/C(=C\PC)C(C)CN
  C=C/C(=C\C)CPC.C=N   barrier 51.8 ± 0.7 kcal/mol; ΔE = 20.9 ± 0.7 kcal/mol
From O[C@@H]1C[C@@H]1Cl
  C=CC=O.Cl   barrier 34.5 ± 0.4 kcal/mol; ΔE = -4.6 ± 0.3 kcal/mol
  Cl.OC1C=C1   barrier 75.0 ± 0.3 kcal/mol; ΔE = 36.9 ± 0.3 kcal/mol
  O=CCCCl   barrier 75.9 ± 0.4 kcal/mol; ΔE = -20.9 ± 0.3 kcal/mol
From CC/C=C(\Cl)Br.NS/C(N)=C\O
  CCC[C@@](Cl)(Br)[C@](N)(C=O)SN   barrier 25.8 ± 0.8 kcal/mol; ΔE = -31.7 ± 0.8 kcal/mol
  CCC[C@@](Cl)(Br)[C@@](N)(C=O)SN   barrier 31.5 ± 0.8 kcal/mol; ΔE = -31.1 ± 0.8 kcal/mol
  CCC[C@@](Cl)(Br)[C@H](O)C(=N)SN   barrier 32.3 ± 0.8 kcal/mol; ΔE = -35.9 ± 0.8 kcal/mol
  CC[C@@H]([C@H](Cl)Br)[C@@H](O)C(=N)SN   barrier 34.4 ± 0.8 kcal/mol; ΔE = -29.4 ± 0.8 kcal/mol
From CNN(/C=C(/C)[SiH3])[SiH2]N
  CN[SiH2]/C(C)=C\N[SiH2]N   barrier 60.6 ± 0.6 kcal/mol; ΔE = -47.8 ± 0.6 kcal/mol
From C=C1OC(=O)NN(S)C1(C)C
  CC1=[O+]C(=O)NN([S-])C1(C)C   barrier 23.9 ± 0.8 kcal/mol; ΔE = 21.9 ± 0.8 kcal/mol
  C=C1OC(=O)[NH2+]N([S-])C1(C)C   barrier 42.2 ± 0.8 kcal/mol; ΔE = 39.1 ± 0.8 kcal/mol
  C=C1OC(O)=NN(S)C1(C)C   barrier 51.4 ± 0.8 kcal/mol; ΔE = 12.1 ± 0.8 kcal/mol
  C=C(OC(=N)O)C(C)(C)N=S   barrier 53.0 ± 0.8 kcal/mol; ΔE = 17.7 ± 2.1 kcal/mol
  CC1(C)C2(C)OC([O-])=N[N+]12S   barrier 64.9 ± 0.8 kcal/mol; ΔE = 28.9 ± 0.8 kcal/mol
  CC1(C)C(=O)CC(=O)NN1S   barrier 68.8 ± 0.8 kcal/mol; ΔE = -9.4 ± 0.8 kcal/mol
From CC1OCPO1.CP(O)CO
  CC1OC[P-]O1.CP(C)(O)=[OH+]   barrier 86.3 ± 0.8 kcal/mol; ΔE = 22.0 ± 2.1 kcal/mol